Easiest reactions found, calculated (electronic energies, gas phase; reactants and products apart; machine-learned potential, ±0.5 kcal/mol)

CC(Br)C=O.O=CO
* C/C(Br)=C/OC(O)O, energy change 8.0 kcal/mol, barrier 40.3 kcal/mol
* C[C@@H](Br)[C@@H](O)OC=O, energy change -13.0 kcal/mol, barrier 45.0 kcal/mol

BC.CC(Br)C#N
* CB/N=C\C(C)Br, energy change -42.7 kcal/mol, barrier 4.3 kcal/mol
* CBCC(Br)C#N.[H][H], energy change 1.8 kcal/mol, barrier 27.1 kcal/mol